Computed reactions and their energies (electronic energies, gas phase; relative to separate molecules; products apart, ions in contact)

**C=C(C)/C=C\Cl.[C-]#[N+]/C=C\F**
→ CC1=CC(Cl)[C]N(/C=C\F)C1: ΔE = -23 ± 3 kJ/mol

**C#CN1CC1Br.C=C=C/C=C/N**
→ C=C1C=C[C@H](N)C(N2C[C@@H]2Br)=C1: ΔE = -348 ± 4 kJ/mol
→ N/C=C/C#CC/C=C/N1CC1Br: ΔE = -187 ± 4 kJ/mol
→ C=C=C[C@H](C=N)C(=C)N1C[C@H]1Br: ΔE = -173 ± 4 kJ/mol
→ C=C1C(/C=C/N)C=[C-][N+]12CC2Br: ΔE = -39 ± 4 kJ/mol
→ C#CN1[C@H](N)C=CC(=C)C[C@H]1Br: ΔE = -286 ± 4 kJ/mol
→ C=C=C[C@@H]1[C@@H](Br)CN=C=C[C@H]1N: ΔE = -211 ± 4 kJ/mol
→ C#C[N-]C(Br)CC(=C)/C=C\C=[NH2+]: ΔE = -69 ± 9 kJ/mol
→ C#CN1[C@H](Br)[C@H]1C(=C)/C=C\CN: ΔE = -125 ± 4 kJ/mol

**C[C@H]1CC=C=C2NC[C@]21C**
→ C[C@H]1CC=CC2=NC[C@]21C: ΔE = -164 ± 3 kJ/mol

**C/C(C#N)=C\S.C/C=C(/C)C=O**
→ CC1=CO[C@](C)(C#N)[C@@H](S)[C@H]1C: ΔE = -97 ± 4 kJ/mol
→ C=C(C=O)C(C)C(=N)/C(C)=C/S: ΔE = -27 ± 4 kJ/mol
→ C/C=C(/C)[C@H]1N=C=C(C)[C@H](S)O1: ΔE = 174 ± 4 kJ/mol

**C/C(O)=C1\CP1.NC=C=C=C=S**
→ CC(=[OH+])C1=PC1.N/C=C/C#C[S-]: ΔE = -29 ± 9 kJ/mol
→ CC(=O)C1(S[C-]=C=C=C[NH3+])CP1: ΔE = 17 ± 4 kJ/mol
→ C[C@](O)(C(=C=C=S)C=N)[C@@H]1CP1: ΔE = -165 ± 4 kJ/mol

**CPC[C@](C)(Br)[C@@H](C)S**
→ Br.CPC/C(C)=C(/C)S: ΔE = 76 ± 3 kJ/mol
→ Br.C=C(CPC)C(C)S: ΔE = 88 ± 3 kJ/mol
→ C=CC(C)(Br)CPC.S: ΔE = 95 ± 3 kJ/mol